Loss of hydrogen fluoride, calculated (gas phase, no zero-point energy; products apart; closed-shell steps only; machine-learned potential, ±0.6 kcal/mol)

(barrier, reaction energy; kcal/mol)
- FC(=C=S)N(F)C1CN1F → F.FC(=C=S)N(F)C1C=N1: 54.9, -23.7
- F[C@]1(Cl)C=C[C@@H](Cl)C1 → ClC1=CC(Cl)C=C1.F: 60.9, 14.6
- COCC(Cl)CCF → C=CC(Cl)COC.F: 64.1, 14.3
- OCCCC(Cl)CF → C=C(Cl)CCCO.F: 66.0, 11.1
- OCC(Cl)CF → C=C(Cl)CO.F: 67.7, 13.4
- CCC(F)(Cl)NCF → C/C=C(/Cl)NCF.F: 52.2, 17.1